Computed activation energies (gas phase, no zero-point energy; relative to separate molecules; closed-shell steps only; from a machine-learned potential, ±0.7 kcal/mol)

Reactions of CC1=C2N=NP(CO2)C1
1. C=C(C)C1=NN=PCO1; activation energy 11.6 kcal/mol  (ring opening)
2. C=P/N=N\C(=O)C(=C)C; activation energy 16.3 kcal/mol


Reactions of C[C@H](O)C#C[C@@H](O)[C@@H]1C[C@H]1S
1. C[C@H](O)C#C[C@@H](O)CCC=S; activation energy 60.0 kcal/mol
2. C=C[C@@H](S)C(=C=CO)[C@H](C)O; activation energy 60.2 kcal/mol
3. CC(O)C=C=CO.SC1C=C1; activation energy 70.9 kcal/mol
4. C[C@H](O)C#C/C=C1/C[C@H]1S.O; activation energy 78.8 kcal/mol  (loss of water)
5. C[C@H](O)/C=C1/O[C@H]1[C@@H]1C[C@H]1S; activation energy 80.0 kcal/mol


Reactions of C=C=CCN(CS)C(C)C
1. C=C=CC[NH+](C[S-])C(C)C; activation energy 27.5 kcal/mol  ([1,3] hydrogen shift)
2. C=C=CCN=C(C)C.[CH2-][SH2+]; activation energy 82.9 kcal/mol


Reactions of CNC(CN)CCl
1. C=C(CN)NC.Cl; activation energy 60.9 kcal/mol  (loss of hydrogen chloride)
2. C=C(CCl)NC.N; activation energy 71.0 kcal/mol  (loss of ammonia)
3. C[NH2+]C([CH-]N)CCl; activation energy 72.1 kcal/mol  ([1,3] hydrogen shift)
4. C/N=C\CCl.CN; activation energy 104.2 kcal/mol  (loss of methylamine)
5. C/N=C/CN.CCl; activation energy 104.8 kcal/mol  (loss of chloromethane)
6. C=N.CNCCCl; activation energy 109.3 kcal/mol


Reactions of C/C=N/C(F)=S.O/C=C/CS
1. C[C@H]1N=C(F)S[C@@H](O)[C@@H]1CS; activation energy 7.2 kcal/mol  ([4+2] cycloaddition)
2. CC(/N=C(/F)S)O/C=C/CS; activation energy 11.4 kcal/mol  (addition)
3. CC(NC(F)=S)SC/C=C/O; activation energy 19.9 kcal/mol  (addition)
4. C/C=N/[C@](F)(S)[C@H](C=O)CS; activation energy 20.7 kcal/mol  (addition)
5. CC(/N=C(/F)S)/C(O)=C\CS; activation energy 25.8 kcal/mol  (addition)
6. C/C=N/C(F)(S)SC/C=C/O; activation energy 28.8 kcal/mol  (addition)
7. C/C=N/[C@H](F)S[C@H](C=O)CS; activation energy 31.9 kcal/mol  (addition)
8. C/C=N/[C@H](F)S[C@H](O)/C=C\S; activation energy 33.6 kcal/mol  (addition)


Reactions of C[C@H](S)[C@](C)(O)S
1. CC(=S)C(C)S.O; activation energy 36.1 kcal/mol  (loss of water)
2. CC(=O)C(C)S.S; activation energy 48.6 kcal/mol  (loss of hydrogen sulfide)
3. C=C(O)C(C)S.S; activation energy 61.3 kcal/mol  (loss of hydrogen sulfide)
4. CC(O)=S.CCS; activation energy 71.4 kcal/mol
5. C=CC(C)(O)S.S; activation energy 72.8 kcal/mol  (loss of hydrogen sulfide)
6. C[C@H](S)[C@H](O)CS; activation energy 80.2 kcal/mol
7. CC(=O)S.CCS; activation energy 87.4 kcal/mol